Calculated reactions (gas phase, electronic energies; relative to separate molecules; closed-shell steps only; machine-learned potential)

C=C(F)[C@@:1]12[CH2:2]C[C@@H:3]1[C:4]2=O → C=C(F)[C:1]1=[CH:3]C[CH2:2][C:4]1=O (rearrangement): broken C1–C2, C3–C4; formed C2–C4; barrier 59.8 ± 0.7 kcal/mol

C#CN(O)[CH:3]=[CH2:4].CC1(F)[CH2:1][O:2]1 → C#CN(O)[C@H:3]1[CH2:1][C@](C)(F)[O:2][CH2:4]1 (two become one): broken C1–O2; formed C1–C3, O2–C4; barrier 64.3 ± 2.1 kcal/mol

FC[C:2](C=[NH:1])=[O:3] → FC[C:2]1([OH:3])C=[N:1]1 (rearrangement): broken N1–H4; formed N1–C2, O3–H4; barrier 58.3 ± 2.0 kcal/mol

N=CC(=[O:1])[CH2:2]F → N=C/C([OH:1])=[CH:2]\F ([1,3] hydrogen shift): broken C2–H3; formed O1–H3; barrier 71.0 ± 0.4 kcal/mol

O=C(C=[NH:1])[CH2:2][F:3] → O=C1C=[N:1][CH2:2]1.[FH:3] (loss of hydrogen fluoride): broken N1–H4, C2–F3; formed N1–C2, F3–H4; barrier 74.0 ± 0.4 kcal/mol

N=[CH:1]C(CF)=[O:2] → N=[C:1]=C(CF)[OH:2] ([1,3] hydrogen shift): broken C1–H3; formed O2–H3; barrier 79.4 ± 0.5 kcal/mol

N=[CH:1][C:2](=O)[CH2:3][F:4] → N=[CH:1][CH2:3][C:2](=O)[F:4] (rearrangement): broken C1–C2, C3–F4; formed C1–C3, C2–F4; barrier 88.2 ± 0.4 kcal/mol

N=[CH:1][C:2](=O)[CH2:3][F:4] → N=[CH:1][F:4].O=[C:2]=[CH2:3] (loss of ketene): broken C1–C2, C3–F4; formed C1–F4; barrier 89.0 ± 0.4 kcal/mol

CC[C@@]1(C)[S:1][S:2][C@@H:3]1C → CCC1(C)[S:1](=[S:2])[CH:3]1C ([1,2] shift of a group): broken S2–C3; formed S1–C3; barrier 44.3 ± 2.1 kcal/mol